Isomers by computed energy, kcal/mol (gas phase, electronic energies; best shapes found; machine-learned potential, ±0.7 kcal/mol)

| isomer | energy |
|---|---|
| C[C@H]1N(C)C[C@@H](Cl)C1(C)C | 0.0 |
| C=N[C@H](C)C(C)(C)[C@@H](C)Cl | 10.4 |
| C=CC(C)(C)C(Cl)CNC | 16.8 |
| C=C(C)C(C)N(C)CCCl | 20.6 |